Calculated relative energies of isomers, kJ/mol (gas phase, electronic energies; best shapes found)

| isomer | energy |
|---|---|
| C#CC(=C)O[BH2-]C#[NH+] | 0 |
| CC1=C=CBC(=N)O1 | 35 ± 2 |
| BC(=N)OC(=C)C#C | 82 ± 2 |

| isomer | energy |
|---|---|
| CC1=NC=CCC1F | 0 |
| CC1=NCCC=C1F | 2 ± 2 |
| CC1=C(F)CCC=N1 | 4 ± 2 |
| CC1=NC[C@H]2C[C@@]12F | 46 ± 2 |
| C=C/N=C(/C)C(=C)F | 93 ± 2 |

| isomer | energy |
|---|---|
| Cc1ccc(C[Si](C)(C)Cl)cc1 | 0 |
| CC1=CC/C(=C/[Si](C)(C)Cl)C=C1 | 132 ± 4 |
| CC1=CCC2=C[C@H]1C[Si@@](C)(Cl)C2 | 243 ± 4 |

| isomer | energy |
|---|---|
| N=C(F)C#CN=S | 0 |
| FC#CC12N=S1N2 | 37 ± 9 |
| FC1=C=C(N=S)N1 | 198 ± 9 |

| isomer | energy |
|---|---|
| CC#COC1=NCCN=C1C | 0 |
| C=C1NCCN=C1OC#CC | 19 ± 3 |
| CC#COC1=C(C)N=CCN1 | 45 ± 3 |

| isomer | energy |
|---|---|
| O[C@@H]1[C@H]2C=C[C@@H]1CS2 | 0 |
| O=CC1C=CCSC1 | 19 ± 2 |
| O/C=C1\C=CCSC1 | 30 ± 2 |
| O[C@H]1[C@H]2C=CSC[C@@H]12 | 79 ± 2 |
| C=C(C=O)/C=C\CS | 81 ± 2 |

| isomer | energy |
|---|---|
| CC/C(C)=C\C=S | 0 |
| C/C=C(C)\C=C\S | 10 ± 2 |
| CC1=C[C@H](S)[C@@H]1C | 47 ± 2 |
| C[C@H]1C=C[C@@]1(C)S | 60 ± 2 |

| isomer | energy |
|---|---|
| CC(=O)/N=C(/C)O | 0 |
| CC(=O)/N=C(\C)O | 22 ± 2 |
| C=C(O)/N=C(/C)O | 89 ± 2 |

| isomer | energy |
|---|---|
| C=C1C(=O)NCC1(C)CN | 0 |
| C[C@]12CNC[C@@H]1C(=O)NC2 | 26 ± 3 |
| C=C1C(O)=NCC1(C)CN | 46 ± 3 |
| C=C1[C@@]2(C)CN[C@]1(O)NC2 | 96 ± 3 |
| C=NC(=O)C(=C)C(C)CN | 124 ± 3 |

| isomer | energy |
|---|---|
| N[C@@H](F)N[C@H]1OC=NC1=O | 0 |
| N[C@H]1N[C@H]2OC=N[C@@]2(F)O1 | 3 ± 3 |
| N[C@H]1N=CC(=O)N(F)[C@H]1O | 216 ± 3 |
| N[C@H]1N[C@H]2O[C@@H]1N(F)C2=O | 252 ± 3 |
| N=C[C@@H]1O[C@H](N)C(=O)N1F | 271 ± 3 |
| N[C@@H]1[C@@H]2O[C@@H]3N1[C@]3(O)N2F | 334 ± 3 |